Calculated barriers (electronic energies, gas phase; relative to the pair in contact; closed-shell steps only; machine-learned potential, ±0.8 kcal/mol)

**O=C(F)COc1ccccc1.[Cl-]**
* O=C(F)CCl.[O-]c1ccccc1, Ea = 27.0 kcal/mol  (substitution at carbon)
* Clc1ccccc1.O=C(F)C[O-], Ea = 53.6 kcal/mol  (substitution at carbon)
* ClCOc1ccccc1.[C-]#[O+].[F-], Ea = 59.1 kcal/mol  (loss of fluoride)
* [O-]C(F)(COCl)c1ccccc1, Ea = 100.2 kcal/mol


**CC(=O)[O-].N#CCCC(=O)F**
* CC(=O)O.N#CC/C=C(\[O-])F, Ea = 14.6 kcal/mol  (hydrogen transfer between molecules)
* CC(=O)OCCC(=O)F.[C-]#N, Ea = 52.4 kcal/mol  (substitution at carbon)
* CC(=O)OCCC#N.[C-]#[O+].[F-], Ea = 61.1 kcal/mol  (loss of fluoride)
* CC(=O)OCC([O-])(F)CC#N, Ea = 88.0 kcal/mol


**CC#[O+].CC(=O)CC(=O)F**
* CC(=O)CC#[O+].CC(=O)F, Ea = 17.8 kcal/mol  (halogen transfer)
* C=C(CC(=O)F)OC(C)=[OH+], Ea = 22.4 kcal/mol  (addition)
* CC(=[OH+])O/C(C)=C\C(=O)F, Ea = 24.8 kcal/mol  (addition)
* C=C=O.CC(=[OH+])CC(=O)F, Ea = 29.0 kcal/mol  (hydrogen shift, carried by another molecule)


**O=C(F)Cc1ccco1.O=[N+]=O**
* O=[N+]([O-])O/C(F)=C\C1C=CC=[O+]1, Ea = 59.9 kcal/mol  (addition)